Isomers, calculated energies in kcal/mol (gas phase, electronic energies; best shapes found; machine-learned potential)

O=C/C(=C/CB(O)O)OC(F)(F)F < O=CC(/C=C/B(O)O)OC(F)(F)F < O/C=C(\C=C\B(O)O)OC(F)(F)F < O=C/C(CC=[B-](O)O)=[O+]\C(F)(F)F
0.0, 1.8 ± 0.9, 5.8 ± 0.9, 58.9 ± 2.2

O=C/C(=C/CB(O)O)C(F)F < O=CC(/C=C\C(F)F)B(O)O < OB(O)C1C=C(C(F)F)CO1 < O=CC(/C=C/B(O)O)C(F)F < O=C[C@H](F)[C@H](F)/C=C/B(O)O < O=C[C@H](C[C@H]1OB1O)C(F)F
0.0, 2.1 ± 0.8, 3.7 ± 0.8, 5.6 ± 0.8, 13.1 ± 0.8, 35.0 ± 0.8

C=CC(C=O)CN < NC/C=C/CC=O < C=C/C(=C/O)CN
0.0, 0.3 ± 0.5, 1.9 ± 0.5

CC1=CCOCC1F < CC1=CCOC1CF < CC(=C/CO)/C=C/F < CC(/C=C\F)=C/CO
0.0, 2.1 ± 0.6, 11.9 ± 0.6, 12.9 ± 0.6